Computed reactant, transition state and product (gas phase, no zero-point energy; ±3 kJ/mol)

COC1CNC(C)=C1C#N → CO.Cc1[nH]ccc1C#N (loss of methanol)

20
reactant, positions in Å
C -0.143 2.547 1.255
O 0.601 1.343 1.298
C 0.794 0.761 0.021
C 1.763 -0.420 0.190
N 0.969 -1.622 -0.084
C -0.300 -1.262 -0.455
C -1.311 -2.307 -0.758
C -0.439 0.084 -0.533
C -1.585 0.742 -1.033
N -2.522 1.298 -1.439
H -0.112 2.969 2.254
H 0.305 3.253 0.549
H -1.181 2.373 0.969
H 1.194 1.523 -0.656
H 2.152 -0.415 1.205
H 2.590 -0.357 -0.514
H 1.089 -2.436 0.492
H -0.977 -2.929 -1.586
H -2.264 -1.853 -1.015
H -1.456 -2.952 0.110

20
transition state, 228 kJ/mol above the reactant
C 0.214 2.379 2.190
O 0.673 1.447 1.255
C 0.775 0.684 -0.796
C 1.592 -0.293 -0.089
N 0.807 -1.495 -0.159
C -0.383 -1.263 -0.707
C -1.446 -2.295 -0.810
C -0.421 0.063 -1.160
C -1.538 0.641 -1.817
N -2.465 1.082 -2.357
H 0.566 2.118 3.195
H 0.575 3.391 1.972
H -0.882 2.410 2.229
H 1.113 1.656 -1.104
H 1.470 0.241 0.979
H 2.637 -0.414 -0.353
H 1.032 -2.340 0.333
H -1.307 -2.884 -1.716
H -2.423 -1.821 -0.862
H -1.421 -2.968 0.046

20
product, -33 kJ/mol relative to the reactant
C 0.880 2.484 2.765
O 1.569 2.073 1.598
C 0.448 0.612 -1.159
C 1.352 -0.281 -0.653
N 0.723 -1.498 -0.534
C -0.571 -1.415 -0.953
C -1.505 -2.571 -0.933
C -0.772 -0.107 -1.350
C -1.997 0.398 -1.859
N -3.005 0.797 -2.271
H 0.765 1.666 3.479
H 1.475 3.264 3.229
H -0.106 2.892 2.534
H 0.625 1.649 -1.379
H 1.009 1.464 1.111
H 2.381 -0.152 -0.369
H 1.153 -2.334 -0.187
H -1.080 -3.430 -1.453
H -2.432 -2.298 -1.432
H -1.745 -2.871 0.086

Bond lengths, start to saddle to product (Å; atoms in order): O2–C3 1.42, 2.19, 3.31; C4–H15 1.09, 1.20, 2.51; O2–H15 2.35, 1.47, 0.96